Calculated reactions (gas phase, electronic energies; relative to separate molecules; closed-shell steps only; from a machine-learned potential)

product, barrier (kcal/mol)

# CC(=N)CO.c1ccoc1
C[C@]1(CO)N[C@@H]2C=C[C@H]1O2	33.3 ± 0.7  ([4+2] cycloaddition)
C=C(CO)NC1CC=CO1	50.5 ± 0.7  (addition)
CC(=N)COC1C=COC1	61.9 ± 0.7  (addition)
N=C(CO)CC1C=CCO1	66.4 ± 0.7  (addition)

* * *

# CN(C)CC=N.c1cc[nH]c1
CN(C)C[C@H](N)[C@H]1C=CN=C1	27.2 ± 0.8  (addition)
CN(C)/C=C/NC1CC=CN1	49.0 ± 0.8  (addition)

* * *

# CC#CC(C)=N
C=C=C=C(C)N	59.2 ± 0.4  ([1,5] hydrogen shift)
C=C(N)C#CC	67.4 ± 0.4  ([1,3] hydrogen shift)
C#CC.CC#N	87.1 ± 0.4
CC(C)=C=C=N	90.6 ± 2.0  ([1,3] shift of a group)
C#CC.C=C=N	98.5 ± 0.5
C.CC#CC#N	104.1 ± 0.5  (loss of methane)

* * *

# C/C(=C/O)[C@H]1O[C@@H]1C#N
C/C(C=O)=C/C(O)C#N	20.1 ± 0.6
C/C(C=O)=C\OCC#N	55.9 ± 0.7
C/C(=C/C(=O)C#N)CO	58.7 ± 2.1
C/C(=C/O)C(C#N)C=O	59.1 ± 2.1

* * *

# CC1=C(C(=S)C#CCl)CC1
C=C(C)C(=C)C(=S)C#CCl	37.0 ± 0.7  (ring opening)
C=C1CCC12SC2=C=CCl	51.4 ± 0.7
CC1=CCC12C(=S)/C2=C\Cl	59.4 ± 0.7
C=C1CC/C1=C(\S)C#CCl	61.2 ± 0.7  ([1,5] hydrogen shift)
CC12CCC1=C1SC1=C2Cl	72.8 ± 0.7

* * *

# C1=CCC=C2N=NOSC=12
N#[N+]C1=CCC=C=C1S[O-]	3.9 ± 2.1  (ring opening)
N#[N+]C1=C(S[O-])C#CCC1	50.2 ± 0.7

* * *

# CCCC(=N)C(C)=O
C=C.C=C(N)C(C)=O	60.8 ± 0.6  (loss of ethylene)
C=C(O)C(=N)CCC	71.2 ± 0.6  ([1,3] hydrogen shift)
CCC/C=N/C(C)=O	94.8 ± 2.1
CC(=O)C#N.CCC	101.0 ± 0.6

* * *

# O=C1C(=O)[C@H]2C[C@@H]1CCO2
O=C1[C@@H]2C[C@H]3O[C@@H](C2)[C@@]13O	69.2 ± 2.0
O=CC(=O)C1C=COCC1	72.5 ± 0.4
O=CCC1CCC(=O)C1=O	73.4 ± 2.0
O=CC(=O)C1C=CCCO1	74.4 ± 0.4
O=C=C(O)C1CC=CCO1	75.2 ± 0.4
O=C1C=CC(CCO)C1=O	75.7 ± 0.5
O=C1[C@H]2C[C@@H]3C[C@H](O2)[C@]13O	76.0 ± 2.0
O=C1C(O)=C2CCOC1C2	82.4 ± 0.4  ([1,3] hydrogen shift)
C=C[C@H]1C[C@@H](O)C(=O)C1=O	86.5 ± 0.4
O=C1C(O)=C2CC1CCO2	94.4 ± 0.4  ([1,3] hydrogen shift)